Easiest reactions found, calculated (gas phase, electronic energies; reactants and products apart; machine-learned potential, ±2 kJ/mol)

reaction, barrier, reaction energy (kJ/mol)
C[Si](C)(Cl)CCN.F >> C[Si](C)(F)CCN.Cl  124  -39
C[Si](C)(Cl)CCN.F >> C.C[Si](F)(Cl)CCN  147  -155
C[Si](C)(Cl)CCN.F >> CCN.C[Si](C)(F)Cl  156  -151